Calculated barriers (electronic energies, gas phase; machine-learned potential)

# C=C(CO/C=C/C1CO1)C(N)=O

| product | barrier (kcal/mol) | kind |
|---|---|---|
| C=C(C[C@H](C=O)[C@H]1CO1)C(N)=O | 37 ± 1 | [3,3] sigmatropic shift |
| C=C(COC/C=C\C=O)C(N)=O | 50 ± 1 |  |
| C=C(COC=C=CCO)C(N)=O | 76 ± 1 |  |


# C=C(S)CO/C=C/O

| product | barrier (kcal/mol) | kind |
|---|---|---|
| C=C(S)CC(O)C=O | 30 ± 1 | [3,3] sigmatropic shift |
| OCC1CC(=S)CO1 | 40 ± 1 |  |
| C=C1COC(CO)S1 | 41 ± 1 |  |
| C=C1COCC(O)S1 | 49 ± 2 |  |
| CC(=S)CO/C=C/O | 57 ± 1 | [1,3] hydrogen shift |